Isomers, calculated energies in kcal/mol (gas phase, no zero-point energy; best shapes found; from a machine-learned potential, ±0.8 kcal/mol)

CCNC(=S)C(=S)SSCO  0.0
C/C=N/C(S)=C(/S)SSCO  16.7
CC/N=C(/S)C(=S)SSCO  16.9
CC/N=C(/S)C(=S)OCSS  19.8
CC/N=C1/SC1(S)SSCO  32.1